Calculated reactions, lowest barriers found (electronic energies, gas phase; products apart; closed-shell steps only; ±0.6 kcal/mol)

CNCSC[C@]1(C)C[C@@H]1O

| product | barrier (kcal/mol) | reaction energy (kcal/mol) | kind |
|---|---|---|---|
| C=C(O)C(C)CSCNC | 69 | -11 |  |
| C=C(CCO)CSCNC | 70 | -4 |  |
| CNCSCC(C)(C)C=O | 75 | -17 |  |

CC[SiH](CC)CC#N

| product | barrier (kcal/mol) | reaction energy (kcal/mol) | kind |
|---|---|---|---|
| C=C=N[SiH](CC)CC | 54 | 11 | [1,3] shift of a group |
| CC[SiH](C=C=N)CC | 90 | 22 |  |
| [C-]#[N+][Si](C)(CC)CC | 92 | -12 |  |
| C/C=[SiH]/CC.CC#N | 95 | 53 |  |
| CC[SiH]1CCC(=N)C1 | 100 | 5 |  |

CNC(COC)=C(C)C

| product | barrier (kcal/mol) | reaction energy (kcal/mol) | kind |
|---|---|---|---|
| C=C(NC)C(C)C.C=O | 49 | 6 | loss of formaldehyde |